Calculated barriers (gas phase, electronic energies; relative to separate molecules; closed-shell steps only)

product, barrier (kJ/mol)

Reactions of O=C(O)CNF
C=N.F.O=C=O	164 ± 2
F.N=CC(=O)O	193 ± 2
C=N.O=C(O)F	237 ± 2
OC1(O)CN1F	271 ± 2
C=NF.O.[C-]#[O+]	286 ± 2
OC(O)=CNF	308 ± 2
CNF.O=C=O	326 ± 2

Reactions of CNC(O)CCS
CN.O=CCCS	161 ± 2
C/N=C/CCS.O	215 ± 2
CN/C=C/CS.O	234 ± 2

Reactions of CS(=O)(=O)c1ccnc(O)c1
CS(=O)(=O)c1cc[nH]c(=O)c1	161 ± 3
C=S(=O)(O)c1ccnc(O)c1	266 ± 3

Reactions of C=C(S)C(CC)=C(C)C
CCC(C(C)=S)=C(C)C	220 ± 3

Reactions of C=CO.C[Si](C)(C)COS(C)(=O)=O
C=S(=O)(OCCO)OC[Si](C)(C)C	288 ± 4

Reactions of CS(=O)(=O)OCBr.c1cc[nH]c1
CS(=O)(O)(OCBr)n1cccc1	218 ± 4
C=S(=O)(OCBr)OC1CC=CN1	239 ± 4
C=S(=O)(OCBr)OC1C=CNC1	261 ± 4

Reactions of C[C@@H]1[C@H](C)C(=S)O[C@@H]1C
C=C[C@H](C)[C@H](C)C(=O)S	247 ± 3
CC1=C(S)O[C@H](C)[C@@H]1C	264 ± 3
C=C[C@H](C)[C@H](C)C(O)=S	293 ± 3
CC(=O)[C@H](C)[C@H](C)C=S	323 ± 3
CC(=C=S)[C@@H](C)[C@@H](C)O	341 ± 3

Reactions of C=C/C=C/OC.COS(C)(=O)=O
C=S(=O)(OC)OC(C)/C=C/OC	238 ± 4
C=CC([CH-][OH+]C)COS(C)(=O)=O	386 ± 4

Reactions of C#N.CS(=O)(=O)OCc1ccc([N+](=O)[O-])cc1
C=S(=O)(OC=N)OCc1ccc([N+](=O)[O-])cc1	239 ± 5

Reactions of COCc1ccnc(O)c1
COCc1cc[nH]c(=O)c1	159 ± 3
COCC1=CC=NC(=O)C1	309 ± 3
OC1=NCC=C2COCC21	377 ± 3

Reactions of C#C/C=C\C1=C=NCC1C
C#C/C=C\[C@@]1(C#N)C[C@@H]1C	67 ± 9

Reactions of C=C1OC2=CCSC12
C=C[C@@]12OC(=C)[C@@H]1S2	159 ± 9
C=C=CSCC=C=O	199 ± 2
C[C@@]12O[C@@]13C=CS[C@@H]23	221 ± 2
C1=CCSC=1.C=C=O	311 ± 2